Calculated reactions (gas phase, no zero-point energy; reactants and products apart; closed-shell steps only)

reactant: O[Si](Br)(CS[SH:3])[C:2](F)=[CH2:1]
product: O[Si@]1(Br)CS[S:3][CH2:1][C@H:2]1F
bonds: broken S3–H4; formed C1–S3, C2–H4
barrier: 242 ± 3 kJ/mol
reaction energy: -68 ± 3 kJ/mol

reactant: C=C(F)[Si:1](C[S:4]S)([OH:2])[Br:3]
product: C=C(F)[Si:1]1([O-:2])C[S+:4]1S.[BrH:3]
bonds: broken Si1–Br3, O2–H5; formed Si1–S4, Br3–H5
barrier: 248 ± 3 kJ/mol
reaction energy: 283 ± 3 kJ/mol

reactant: F[C:2]([Si](Br)(CSS)[OH:3])=[CH2:1]
product: F[C@@:2]1([CH3:1])[Si@@](Br)(CSS)[O:3]1
bonds: broken O3–H4; formed C1–H4, C2–O3
barrier: 264 ± 3 kJ/mol
reaction energy: 101 ± 3 kJ/mol

reactant: C=C(F)[Si](O)(Br)[CH2:1][S:2][SH:3]
product: C=C(F)[Si](O)(Br)[CH:1]=[S:2].[SH2:3]
bonds: broken C1–H4, S2–S3; formed S3–H4
barrier: 267 ± 3 kJ/mol
reaction energy: 115 ± 3 kJ/mol


reactant: CC(O)N1CN1.OO[C:1]1([OH:2])C[NH:3]1
product: CC(O)N1CN1.OO[C:1](C[NH2:3])=[O:2]
bonds: broken C1–N3, O2–H4; formed N3–H4
barrier: 80 ± 4 kJ/mol
reaction energy: -142 ± 4 kJ/mol


reactant: [CH2:1]=[CH2:2].[O+]1=[Si-:3][CH2:4]1
product: [O+]1=[Si-:3][CH2:2][CH2:1][CH2:4]1
bonds: broken Si3–C4; formed C1–C4, C2–Si3
barrier: 20 ± 1 kJ/mol
reaction energy: -216 ± 2 kJ/mol

reactant: C=[CH2:1].[O+]1=[Si-:2][CH2:3]1
product: C=[CH:1]/[Si-:2]=[O+]\[CH3:3]
bonds: broken C1–H4, Si2–C3; formed C1–Si2, C3–H4
barrier: 111 ± 1 kJ/mol
reaction energy: -112 ± 2 kJ/mol


reactant: C1=CC1[PH2:3].CCC(N=[S:2])=[CH2:1]
product: CC/C(=N/[SH:2])[CH2:1][PH:3]C1C=C1
bonds: broken P3–H4; formed C1–P3, S2–H4
barrier: 63 ± 9 kJ/mol
reaction energy: -183 ± 9 kJ/mol

reactant: CCC(N=[S:2])=[CH2:1].P[CH:3]1C=C1
product: CC/C(=N/[SH:2])[CH2:1][C:3]1(P)C=C1
bonds: broken C3–H4; formed C1–C3, S2–H4
barrier: 109 ± 9 kJ/mol
reaction energy: -178 ± 9 kJ/mol


reactant: C/[CH:1]=[CH:2]/OC=O.O[CH:4]([SiH3])C#[CH:3]
product: C[CH:1]([CH2:2]OC=O)[CH:3]=C=[C:4](O)[SiH3]
bonds: broken C4–H5; formed C1–C3, C2–H5
barrier: 132 ± 3 kJ/mol
reaction energy: -137 ± 3 kJ/mol


reactant: CC(CC(C)[C:2](CN)=[S:3])[CH3:1]
product: C[C@@H]1C[C@@H](C)[C@@:2](CN)([SH:3])[CH2:1]1
bonds: broken C1–H4; formed C1–C2, S3–H4
barrier: 250 ± 3 kJ/mol
reaction energy: -55 ± 3 kJ/mol

reactant: CC(C)C[CH:1]([CH3:2])[C:3](=S)CN
product: CC(C)C[CH:1]=[CH2:2].NC[CH:3]=S
bonds: broken C1–C3, C2–H4; formed C3–H4
barrier: 280 ± 3 kJ/mol
reaction energy: 121 ± 3 kJ/mol

reactant: CC(C)CC(C)[C:1](=S)[CH2:2][NH2:3]
product: CC(C)CC(C)[C:1](=S)[NH:3][CH3:2]
bonds: broken C1–C2, N3–H4; formed C1–N3, C2–H4
barrier: 361 ± 3 kJ/mol
reaction energy: -64 ± 3 kJ/mol

reactant: CC(C[CH:2](C)[C:3](=S)CN)[CH3:1]
product: CC(C[CH2:2]C)[CH2:1][C:3](=S)CN
bonds: broken C1–H4, C2–C3; formed C1–C3, C2–H4
barrier: 373 ± 3 kJ/mol
reaction energy: -1 ± 3 kJ/mol